Lowest calculated barriers found (gas phase, electronic energies; relative to separate molecules)

{
 "reactant": "C=CC1=C(O)CC=C=C1S",
 "reactions_kcal_mol": [
  {
   "product": "C/C=C1\\C(=O)CC=C=C1S",
   "barrier": 20.8,
   "reaction_energy": -11.1,
   "error": 0.7,
   "type": "[1,5] hydrogen shift"
  },
  {
   "product": "C=CC12C(=O)CCC1=C2S",
   "barrier": 73.7,
   "reaction_energy": -2.2,
   "error": 0.7
  }
 ]
}

{
 "reactant": "BCC(=C)N=C.C=NCC#CF",
 "reactions_kcal_mol": [
  {
   "product": "BC/C(CC(C#CF)N=C)=N/C",
   "barrier": 46.3,
   "reaction_energy": -24.3,
   "error": 2.2,
   "type": "addition"
  }
 ]
}

{
 "reactant": "C/C=C(\\Cl)SC.N=C1CCC1F",
 "reactions_kcal_mol": [
  {
   "product": "C=C[C@](Cl)(SC)[C@@]1(N)CC[C@@H]1F",
   "barrier": 28.7,
   "reaction_energy": -19.8,
   "error": 0.9,
   "type": "addition"
  },
  {
   "product": "C=C[C@](Cl)(SC)[C@]1(N)CC[C@@H]1F",
   "barrier": 36.9,
   "reaction_energy": -17.4,
   "error": 0.8,
   "type": "addition"
  },
  {
   "product": "CS[C@H](Cl)[C@@H](C)/N=C1\\CC[C@H]1F",
   "barrier": 44.5,
   "reaction_energy": -19.0,
   "error": 0.8,
   "type": "addition"
  },
  {
   "product": "CC[C@](Cl)(NC1=CC[C@@H]1F)SC",
   "barrier": 49.8,
   "reaction_energy": -16.8,
   "error": 0.9,
   "type": "addition"
  }
 ]
}